Lowest calculated barriers found (gas phase, electronic energies; reactants and products apart; from a machine-learned potential, ±3 kJ/mol)

From C=CNC(O)O.Cc1csc(Br)c1

| product | barrier (kJ/mol) | reaction energy (kJ/mol) |
|---|---|---|
| CC1=C[C@@]2(Br)C[C@@H](NC(O)O)[C@@H]1S2 | 122 | -47 |
| CC1=C[C@@]2(Br)S[C@@H]1C[C@@H]2NC(O)O | 129 | -44 |
| CC1=CSC(Br)(C/C=N/C(O)O)C1 | 153 | -44 |
| C[C@@H]1C=C(Br)S[C@H]1C/C=N/C(O)O | 165 | -34 |
| CC1=CC(Br)(/C=C\NC(O)O)SC1 | 205 | -42 |

From C/N=C1/COC1(S)OC

| product | barrier (kJ/mol) | reaction energy (kJ/mol) |
|---|---|---|
| C/N=C(/CO)C(=S)OC | 126 | -85 |
| C/N=C1/COC1=S.CO | 155 | 34 |
| C=NC1=C(OC)OC1.S | 213 | 107 |
| COC1=C(N(C)S)CO1 | 222 | 101 |
| C/N=C(/CS)C(=O)OC | 255 | -144 |
| C=C=NC.COC(=O)S | 277 | -36 |